Computed reactions and their energies (electronic energies, gas phase; relative to separate molecules; ±3 kJ/mol)

C1C(=[CH2:3])[N:6]2[CH:4]1[O:5]2.[BH2-]1[O+]=C[CH:2]=[CH:1]1 → [BH2-]1[O+]=C[C@H:2]2[C@@H:1]1[CH2:3]C(C[CH:4]=[O:5])=[N:6]2 (two become one): broken C4–N6, O5–N6; formed C1–C3, C2–N6; ΔE -365 kJ/mol

C1C(=[CH2:3])[N:5]2C1[O:4]2.[BH2-]1[O+]=C[CH:2]=[CH:1]1 → [BH2-]1[O+]=C[C@@H:2]2[C@H:1]1[O:4][C@H]1CC(=[N:5]1)[CH2:3]2 (two become one): broken O4–N5; formed C1–O4, C2–C3; ΔE -155 kJ/mol